[R]c1ccc[nH]1 with hydrogen bromide (addition): calculated barriers for 9 substituents R (gas phase, no zero-point energy; relative to separate molecules; lowest routes found)

R = carbamoyl: Br.NC(=O)c1ccc[nH]1 → NC(=O)[C@@H]1C=C[C@@H](Br)N1

| R | barrier (kcal/mol) | reaction energy (kcal/mol) |
|---|---|---|
| isopropyl | 14.6 ± 0.6 | 1.6 ± 0.6 |
| H | 16.0 ± 0.5 | 2.3 ± 0.4 |
| amino | 16.6 ± 0.5 | 1.5 ± 0.5 |
| dimethylphosphino | 17.5 ± 0.6 | 4.6 ± 0.7 |
| 4-methylphenyl | 19.3 ± 0.9 | 5.0 ± 0.9 |
| methoxy | 19.8 ± 0.6 | 0.8 ± 0.6 |
| methoxycarbonyl | 23.7 ± 0.7 | 10.0 ± 0.7 |
| carbamoyl | 25.4 ± 0.6 | 6.5 ± 0.6 |
| formyl | 26.3 ± 0.6 | 11.4 ± 0.6 |